Loss of acetone: 6 computed examples (gas phase, electronic energies; products apart; closed-shell steps only; machine-learned potential)

(barrier, reaction energy; kJ/mol)
- C/C=N\NC(C)(C)O → C/C=[NH+]\[NH-].CC(C)=O: 137 ± 2, +140 ± 2
- CC(=C=O)C(C)(C)O → CC#CO.CC(C)=O: 196 ± 1, +169 ± 1
- CC1(C)ONCP1 → CC(C)=O.N=CP: 199 ± 9, -54 ± 2
- C/C=N\NC(C)(C)O → CC(C)=O.CCN=N: 232 ± 3, +76 ± 2
- CC(=C=O)C(C)(C)O → CC(C)=O.CC=C=O: 253 ± 1, +47 ± 1
- C[C@@H](O)[C@H](O)C(C)(C)O → CC(C)=O.CC(O)CO: 391 ± 2, +64 ± 2